Computed reactant, transition state and product (electronic energies, gas phase; machine-learned potential, ±2 kJ/mol)

C[SiH2]C(C)C#CO → CC=C=C(O)[SiH2]C ([1,3] shift of a group)

Start (Å)
C 0.6 -0.7 -2.0
Si 0.0 -1.5 -0.4
C -0.6 -0.2 0.8
C -1.8 0.5 0.3
C 0.5 0.7 1.2
C 1.5 1.4 1.4
O 2.5 2.2 1.5
H 1.4 0.0 -1.7
H -0.2 -0.1 -2.4
H 1.0 -1.4 -2.7
H -1.1 -2.4 -0.7
H 1.1 -2.3 0.2
H -0.8 -0.8 1.7
H -1.6 1.1 -0.6
H -2.6 -0.2 0.1
H -2.1 1.2 1.1
H 2.4 2.8 2.3

Saddle point (Å), 184 kJ/mol above the start
C 1.0 -0.3 -1.9
Si 0.5 -0.9 -0.2
C -0.9 -0.1 1.2
C -2.2 0.3 0.5
C 0.2 0.6 1.2
C 1.5 0.7 0.8
O 2.5 1.5 0.9
H 2.1 0.1 -1.9
H 0.4 0.5 -2.2
H 1.0 -1.1 -2.6
H -0.7 -1.7 -0.7
H 1.3 -1.9 0.5
H -1.0 -0.8 2.0
H -2.0 1.1 -0.3
H -2.7 -0.5 0.1
H -2.9 0.8 1.2
H 2.3 2.2 1.6

Product (Å), -43 kJ/mol from the start
C 1.7 -0.6 -2.4
Si 1.1 -1.3 -0.8
C -1.4 0.3 1.7
C -2.6 1.1 1.3
C -0.3 0.2 1.1
C 0.9 0.1 0.5
O 2.0 0.9 0.6
H 2.6 -0.1 -2.3
H 0.9 0.1 -2.8
H 1.9 -1.4 -3.1
H -0.2 -2.0 -0.9
H 2.2 -2.2 -0.2
H -1.5 -0.2 2.7
H -2.3 1.6 0.3
H -3.4 0.5 1.1
H -2.9 1.9 2.0
H 1.8 1.5 1.3

Bond lengths, start to saddle to product (Å; atoms in order): Si2-C3 1.89, 2.22, 3.93; Si2-C6 3.69, 2.19, 1.87


CC(C)(N)C=C=O → CC(C)=CC(N)=O ([1,3] shift of a group)

Start (Å)
C 0.9 -1.3 -0.1
C 0.1 0.0 -0.1
C -0.2 0.4 -1.5
N 1.0 1.0 0.5
C -1.1 -0.1 0.7
C -1.2 0.4 1.9
O -1.3 0.8 3.0
H 1.8 -1.2 -0.7
H 0.3 -2.1 -0.5
H 1.2 -1.5 0.9
H -0.9 -0.4 -2.0
H 0.7 0.4 -2.2
H -0.7 1.3 -1.6
H 1.9 1.0 0.1
H 0.6 1.9 0.4
H -2.0 -0.6 0.4

Saddle point (Å), 162 kJ/mol above the start
C 1.0 -1.3 -0.3
C -0.1 -0.2 -0.3
C -0.4 0.3 -1.7
N 0.7 1.0 1.0
C -1.1 -0.2 0.7
C -0.5 0.5 1.7
O -0.7 0.8 2.9
H 1.9 -0.9 -0.8
H 0.6 -2.1 -0.8
H 1.2 -1.5 0.7
H -1.0 -0.5 -2.2
H 0.5 0.4 -2.3
H -1.0 1.2 -1.7
H 1.6 1.0 1.5
H 0.5 1.9 0.6
H -2.2 -0.3 0.5

Product (Å), -90 kJ/mol from the start
C 1.1 -0.9 -0.7
C -0.3 -0.2 -0.6
C -1.1 -0.3 -1.9
N 1.2 0.9 1.9
C -0.7 0.5 0.5
C -0.1 0.6 1.8
O -0.8 0.5 2.8
H 1.8 -0.4 -1.3
H 0.9 -1.9 -1.1
H 1.5 -1.0 0.3
H -1.3 -1.3 -2.1
H -0.5 0.1 -2.7
H -2.0 0.3 -1.8
H 1.6 1.1 2.8
H 1.7 1.2 1.1
H -1.7 0.9 0.4

Changing bonds at start, saddle and product (Å; atoms numbered as listed): C2-N4 1.47, 1.97, 3.06; N4-C6 2.66, 1.52, 1.37


CCCCC(CN)C(=O)Br → C=N.CCCC/C=C(\O)Br

Start (Å)
C 0.3 -3.0 0.1
C 1.5 -2.1 0.1
C 1.2 -0.7 -0.5
C 0.2 0.1 0.3
C 0.0 1.5 -0.2
C -0.8 2.4 0.7
N -2.1 2.0 1.1
C -0.7 1.4 -1.5
O -1.5 0.6 -1.9
Br -0.5 3.1 -2.6
H -0.5 -2.6 0.7
H 0.6 -4.0 0.5
H -0.1 -3.1 -0.9
H 1.9 -2.0 1.1
H 2.3 -2.5 -0.5
H 2.2 -0.1 -0.6
H 0.8 -0.8 -1.5
H 0.6 0.2 1.3
H -0.7 -0.4 0.4
H 1.0 2.0 -0.4
H -0.2 2.5 1.6
H -0.9 3.4 0.3
H -2.7 1.9 0.3
H -2.1 1.0 1.5

Saddle point (Å), 196 kJ/mol above the start
C 0.4 -3.0 0.2
C 1.6 -2.2 0.1
C 1.4 -0.8 -0.6
C 0.5 0.1 0.1
C 0.4 1.4 -0.6
C -1.4 2.6 1.1
N -2.3 1.7 0.9
C -0.7 1.7 -1.4
O -1.9 1.1 -1.4
Br -0.6 3.4 -2.4
H -0.4 -2.5 0.8
H 0.6 -4.0 0.7
H -0.0 -3.2 -0.8
H 2.0 -1.9 1.1
H 2.4 -2.7 -0.4
H 2.4 -0.3 -0.7
H 1.0 -1.0 -1.6
H 0.9 0.3 1.1
H -0.5 -0.3 0.2
H 1.2 2.1 -0.7
H -0.7 2.5 1.9
H -1.3 3.4 0.4
H -2.4 1.4 -0.3
H -2.3 0.9 1.5

Product (Å), 133 kJ/mol from the start
C 0.6 -3.5 -0.1
C 1.9 -2.8 -0.5
C 1.7 -1.3 -0.9
C 1.3 -0.4 0.2
C 1.1 1.0 -0.2
C -3.4 4.1 0.8
N -3.2 2.8 0.9
C -0.0 1.7 -0.2
O -1.2 1.1 0.1
Br -0.1 3.5 -0.8
H 0.2 -3.0 0.7
H 0.8 -4.5 0.1
H -0.1 -3.5 -1.0
H 2.6 -2.8 0.3
H 2.4 -3.3 -1.4
H 2.6 -0.9 -1.4
H 0.9 -1.3 -1.7
H 2.0 -0.5 1.0
H 0.3 -0.7 0.6
H 2.0 1.6 -0.5
H -4.2 4.6 1.2
H -2.6 4.6 0.4
H -1.9 1.8 0.3
H -4.0 2.3 1.3

Bond lengths, start to saddle to product (Å; atoms in order): C5-C6 1.55, 2.66, 5.53; N7-H23 1.01, 1.20, 1.77; O9-H23 2.86, 1.29, 0.99